Calculated reactions, lowest barriers found (gas phase, no zero-point energy; products apart)

product, barrier, reaction energy (kcal/mol)

**N=C1C(P)=CCPN1O**
NC1=C(P)CCP=[N+]1[O-]	44.2 ± 0.7	6.7 ± 0.7
[NH-]C1=C(P)C=CP[NH+]1O	50.5 ± 0.7	30.5 ± 0.7  (hydrogen shift)
N=C1N=[PH](O)CC=C1P	53.7 ± 2.1	-48.5 ± 0.6  ([1,2] shift of a group)
N=C1N=PCC=C1P.O	57.2 ± 0.6	-16.7 ± 0.6  (loss of water)

* * *

**O=C1CC2C(=O)N12**
C=CC(=O)N=C=O	10.1 ± 0.5	-46.9 ± 0.5
O=C1CC=N1.[C-]#[O+]	17.9 ± 0.5	-14.2 ± 0.5  (retro-[2+1] cycloaddition)
O=C=NC1CC1=O	45.6 ± 0.5	-9.1 ± 0.5

* * *

**C=NC(C)(CN)C(C)=O**
C/N=C(\C)C(C)=O.C=N	47.6 ± 0.6	18.3 ± 0.6
CC(=O)C1(C)CNCN1	49.9 ± 0.6	-9.9 ± 0.6
C/N=C(/C)C(C)=O.C=N	51.2 ± 0.6	23.4 ± 0.6
C=N.C=NC(C)C(C)=O	93.9 ± 0.6	23.2 ± 0.6